Computed reactant, transition state and product (gas phase, electronic energies; ±3 kJ/mol)

CN(C)/C=C/C=N\C(=O)O → C[N+](C)=C/C=C/NC(=O)[O-] ([1,3] hydrogen shift)

Start (Å)
C 0.797 0.136 0.478
C -0.398 0.473 -0.092
C -0.768 1.849 -0.068
N -1.807 2.465 -0.542
N 1.302 -1.103 0.590
C 0.588 -2.224 0.015
C 2.686 -1.309 0.954
C -2.805 1.726 -1.200
O -2.895 0.536 -1.370
O -3.756 2.554 -1.670
H 1.420 0.915 0.902
H -1.046 -0.247 -0.558
H -0.055 2.510 0.426
H -0.453 -2.200 0.327
H 0.622 -2.203 -1.078
H 1.040 -3.147 0.366
H 3.298 -1.538 0.077
H 3.075 -0.407 1.421
H 2.770 -2.133 1.660
H -3.479 3.442 -1.415

Saddle point (Å), 126 kJ/mol above the start
C 0.770 0.188 0.476
C -0.433 0.494 -0.094
C -0.841 1.850 -0.114
N -1.930 2.293 -0.647
N 1.292 -1.038 0.609
C 0.586 -2.181 0.066
C 2.685 -1.216 0.961
C -2.975 1.543 -1.374
O -3.026 0.350 -1.546
O -3.715 2.541 -1.711
H 1.385 0.988 0.878
H -1.080 -0.240 -0.547
H -0.194 2.592 0.347
H -0.449 -2.169 0.397
H 0.602 -2.175 -1.026
H 1.062 -3.089 0.425
H 3.289 -1.439 0.078
H 3.062 -0.306 1.419
H 2.789 -2.035 1.670
H -2.743 3.147 -1.042

Product (Å), +11 kJ/mol from the start
C 0.761 0.200 0.423
C -0.448 0.497 -0.148
C -0.861 1.842 -0.146
N -1.967 2.298 -0.648
N 1.292 -1.018 0.539
C 0.598 -2.168 -0.009
C 2.657 -1.203 0.982
C -3.165 1.512 -1.400
O -2.973 0.312 -1.437
O -3.983 2.334 -1.752
H 1.366 1.001 0.837
H -1.095 -0.235 -0.604
H -0.196 2.573 0.311
H -0.441 -2.165 0.313
H 0.624 -2.162 -1.100
H 1.079 -3.071 0.355
H 3.306 -1.474 0.148
H 3.023 -0.280 1.424
H 2.704 -1.992 1.731
H -2.142 3.292 -0.594

Bond lengths, start to saddle to product (Å; atoms in order): O10–H20 0.96, 1.33, 2.38; N4–H20 2.12, 1.24, 1.01